Isomers by computed energy, kcal/mol (gas phase, no zero-point energy; best shapes found; machine-learned potential, ±0.4 kcal/mol)

| isomer | energy |
|---|---|
| C1C[C@@H]2N[C@@H]2C1 | 0.0 |
| C=CCCC=N | 3.6 |
| C=CC/C=C/N | 5.6 |
| C=C/C=C/CN | 5.6 |
| C=C/C=C\CN | 7.1 |
| C=CC/C=N/C | 8.0 |
| C1CC2CN2C1 | 9.2 |
| C=CCNC=C | 10.9 |
| C=CCCN=C | 11.4 |
| C=CCC1CN1 | 19.6 |
| C[C@@H]1C[C@H]2N[C@@H]12 | 23.0 |
| C[C@@H]1C[C@H]2CN21 | 24.8 |
| C[C@@H]1C[C@@H]2CN21 | 26.5 |
| C=CC[CH-][NH+]=C | 42.4 |

---

| isomer | energy |
|---|---|
| C=NC1CC/C(=C(\C)O)S1 | 0.0 |
| C=NC(=S)CC/C=C(\C)O | 11.9 |
| C=N/C=C\CC(=S)C(C)O | 18.4 |
| C=NC(S)CC=C=C(C)O | 34.8 |